Calculated relative energies of isomers, kcal/mol (electronic energies, gas phase; best shapes found; ±0.7 kcal/mol)

| isomer | energy |
|---|---|
| CC(C)(C)OC1(C)CN=CO1 | 0.0 |
| CC1(C)CN2COC(C)(C2)O1 | 1.4 |
| CC1(C)CN=COC(C)(C)O1 | 3.9 |
| C=C(C)CN1COC(C)(O)C1 | 12.7 |
| CC1=CN(CC(C)(C)O)CO1 | 14.4 |
| C=C1CN(CO)CC(C)(C)O1 | 15.9 |
| C=C1CN(CC(C)(C)O)CO1 | 16.7 |
| CC1(C)C[NH+]2[CH-]C(C)(OC2)O1 | 59.8 |

| isomer | energy |
|---|---|
| CC(=O)NCCC(C)C | 0.0 |
| C[C@H]1CCN[C@@](C)(O)C1 | 5.9 |
| CC(=O)CC(C)CCN | 13.6 |
| C=C(O)NCCC(C)C | 25.3 |
| C[C@@H]1[CH-][C@](C)(O)[NH2+]CC1 | 70.8 |

| isomer | energy |
|---|---|
| CC(=O)CCSC(C)=O | 0.0 |
| CC(=O)SC/C=C(/C)O | 10.8 |
| CC(=O)SC/C=C(\C)O | 11.5 |
| C=C(O)CCSC(C)=O | 11.9 |
| CC1=CCSC(C)(O)O1 | 14.1 |
| C=C(O)SCCC(C)=O | 22.7 |

| isomer | energy |
|---|---|
| C=C1CS/C(=C/C(F)F)O1 | 0.0 |
| C#CCSC(=O)CC(F)F | 10.5 |
| C#CCSC(=O)C(F)CF | 21.4 |
| C=C=COC(=S)CC(F)F | 24.6 |
| C#CCS/C(O)=C/C(F)F | 28.1 |

| isomer | energy |
|---|---|
| CSC(=O)CC(C)C | 0.0 |
| COC(=S)CC(C)C | 13.9 |
| CS/C(O)=C/C(C)C | 20.2 |
| CS[C@@]1(O)C[C@@H](C)C1 | 24.0 |

| isomer | energy |
|---|---|
| CSC(=O)CC#N | 0.0 |
| CS/C(O)=C/C#N | 11.9 |
| COC(=S)CC#N | 13.7 |
| CS/C(O)=C\C#N | 14.0 |
| CSC(=O)C=C=N | 19.5 |
| CSC(=O)C1C=N1 | 39.5 |

| isomer | energy |
|---|---|
| C=C(C)CC(=O)SCC(=O)O | 0.0 |
| C=C(C)CC1(O)OC(=O)CS1 | 7.7 |
| C=C(C)CC(=O)OC(=O)CS | 10.5 |
| C=C(C)/C=C(\O)SCC(=O)O | 12.9 |
| CC1(C)CC(=O)SC=C(O)O1 | 13.5 |
| C=C1CC(O)(SCC(=O)O)C1 | 23.7 |

| isomer | energy |
|---|---|
| C[C@]12C[C@H](SCS1)C(=N)N2 | 0.0 |
| CC1(NC#N)CCSCS1 | 13.3 |
| CCSCS/C(C)=N\C#N | 26.3 |
| C/C(CCSCS)=N/C#N | 27.5 |
| C/C(CCSCS)=N\C#N | 28.1 |
| [C]1NCC2(CCSCS2)N1 | 33.6 |

| isomer | energy |
|---|---|
| CC(=O)SCP(C)C | 0.0 |
| CC(=S)OCP(C)C | 14.6 |
| C=C(O)SCP(C)C | 21.8 |

| isomer | energy |
|---|---|
| C/C=N/C(O)/N=C/F | 0.0 |
| CC(O)/N=C/N=C/F | 0.5 |
| C=CNC(O)/N=C/F | 3.2 |